Isomers, calculated energies in kcal/mol (gas phase, no zero-point energy; best shapes found; ±0.5 kcal/mol)

C[C@@H]1CC=C(CF)C[C@@H]1CC#N < N#CCC1CCCC=C(CF)C1 < C=C[C@@H](CF)C[C@@H](C=C)CC#N
0, 5, 26

CNSC=C=S < C[NH+]1SC=C1[S-] < CNSC1=CS1
0, 12, 25

C1C[C@@H]2CC[C@@H]2O1 < C1=CCOCCC1 < C=C[C@@H]1CC[C@@H]1O < OCCC1C=CC1
0, 1, 10, 17